Calculated barriers (electronic energies, gas phase; ±0.03 eV)

# N#CC(F)(CCN)C(O)=C=O
  N#C[C@@]1(F)C[C@H](N)[C@]1(O)C=O   Ea = 1.63 eV
  NCCC1=C(O)C(=O)N=C1F   Ea = 2.33 eV
  N#CC(F)(C=O)CCN.[C-]#[O+]   Ea = 2.75 eV  (loss of carbon monoxide)
  C=N.CC(F)(C#N)C(O)=C=O   Ea = 4.65 eV